Isomers by computed energy, kJ/mol (electronic energies, gas phase; best shapes found; from a machine-learned potential)

| isomer | energy |
|---|---|
| CC(=O)[C@H]1CC(=O)[C@@H]1C | 0 |
| CC(=O)[C@H]1C=C(O)[C@@H]1C | 62 ± 2 |
| C/C=C/C(C)(O)C=C=O | 73 ± 2 |
| C[C@H]1C(=O)[C@H]2[C@@H]1[C@@]2(C)O | 91 ± 2 |

---

| isomer | energy |
|---|---|
| C=C1CCC(=O)C(C)(OC)S1 | 0 |
| CO/C(C)=C1\CCC(=S)CO1 | 88 ± 3 |
| C=C1COC(=C)C(C)(OC)S1 | 107 ± 3 |
| C=CC(=C)SC(C)(C=O)OC | 121 ± 3 |
| C#CCCC(=O)C(C)(S)OC | 146 ± 3 |
| C=C=CCC(=O)C(C)(S)OC | 146 ± 3 |

---

| isomer | energy |
|---|---|
| CNCC/C(F)=C(\S)C=N | 0 |
| CNCCC(F)C(=S)C=N | 18 ± 3 |
| CNCC/C(F)=C(\[S-])C=[NH2+] | 29 ± 3 |
| CN[C@H]1C[C@]1(F)/C(S)=C\N | 54 ± 3 |

---

| isomer | energy |
|---|---|
| C/C(O)=C(\C)C(=O)C#N | 0 |
| CC(=O)C(C)C(=O)C#N | 22 ± 3 |
| CC(=O)/C(C)=C(/O)C#N | 33 ± 3 |
| C/C=C(\C)OC(=O)C#N | 45 ± 3 |
| CC1=C(C)C(O)(C#N)O1 | 127 ± 3 |